Calculated reactions, lowest barriers found (gas phase, electronic energies; products apart; machine-learned potential)

**CNC(C)N(N)/C=C/OC**
- C/C=N/C.COC/C=N\N: barrier 212 ± 3 kJ/mol, ΔE +23 ± 3 kJ/mol
- C=CNC.COC/C=N/N: barrier 221 ± 3 kJ/mol, ΔE +43 ± 3 kJ/mol

* * *

**N[SiH2]CF**
- C[SiH](N)F: barrier 203 ± 1 kJ/mol, ΔE -284 ± 1 kJ/mol
- NC[SiH2]F: barrier 211 ± 2 kJ/mol, ΔE -109 ± 1 kJ/mol
- [NH3+][SiH2][CH-]F: barrier 290 ± 1 kJ/mol, ΔE +243 ± 1 kJ/mol
- C=[SiH]N.F: barrier 316 ± 1 kJ/mol, ΔE +96 ± 1 kJ/mol
- C1N[SiH2]1.F: barrier 322 ± 1 kJ/mol, ΔE +154 ± 1 kJ/mol
- N/[SiH]=C\F.[H][H]: barrier 327 ± 1 kJ/mol, ΔE +244 ± 1 kJ/mol
- N=[SiH]CF.[H][H]: barrier 348 ± 1 kJ/mol, ΔE +236 ± 1 kJ/mol